Computed reactions, easiest found (gas phase, electronic energies; reactants and products apart; closed-shell steps only)

product, barrier, reaction energy (kcal/mol)

Start: C=CN1[C@@H](C)[C@H]1C
C=CC(C)/N=C\C	37.2 ± 0.5	-11.9 ± 0.5
C[C@H]1CC=N[C@@H]1C	41.6 ± 2.1	-35.1 ± 0.5
C=CC(C)/N=C/C	42.2 ± 0.5	-15.5 ± 0.5
C/C=N\C(C)=C\C	49.7 ± 0.5	-17.4 ± 0.5

Start: N[Si@H]1[C@H]2C[C@H]21.O=C[S+]1[BH2-]C1
OC(N[SiH]1C2CC21)[S+]1[BH2-]C1	42.2 ± 0.7	-6.8 ± 0.7

Start: CCC(=O)C1CCSC=N1
C=C.CCC(=O)/C=N/C=S	53.7 ± 0.7	48.1 ± 0.7
[C-]#[N+]C(CCS)C(=O)CC	63.4 ± 0.7	21.4 ± 0.7
C=NC(CC=S)C(=O)CC	78.4 ± 0.7	27.5 ± 0.7
C=CC(NC=S)C(=O)CC	80.6 ± 0.7	10.5 ± 0.7
C1=NCCCS1.CC=C=O	86.0 ± 0.7	30.9 ± 0.7

Start: C[C@H]1CC[C@@](C)(Br)N1O
CC1CCC(C)(Br)[NH+]1[O-]	55.7 ± 0.7	25.2 ± 0.6
CC1=NC(C)(Br)CC1.O	57.4 ± 0.7	-27.6 ± 0.6
CCCCC(C)(Br)N=O	109.7 ± 0.7	23.1 ± 0.6

Start: C=N[C@H]1ON[C@@H](C)OC1=C
C=NC(O/N=C/C)C(C)=O	41.0 ± 0.7	-9.4 ± 0.7
C=NC(O/N=C\C)C(=C)O	48.8 ± 0.7	-0.1 ± 0.7
C=N/C=C(\C)OC(C)N=O	53.6 ± 0.8	12.9 ± 0.7
C=NC(O)C(=C)OC(C)=N	62.3 ± 2.1	-33.0 ± 0.7

Start: N=C([SiH3])CO.O=c1c#c/c(=N\S)s[nH]1
C#CC(=O)NSC(/N=C(/[SiH3])CO)=N/S	37.2 ± 1.0	-38.5 ± 1.0